Calculated reactions, lowest barriers found (electronic energies, gas phase; reactants and products apart; from a machine-learned potential, ±0.6 kcal/mol)

CCO.F/C=C\CCl
  CCOC/C=C\F.Cl   Ea = 47.6 kcal/mol, reaction energy 1.9 kcal/mol
  CCOC(CF)CCl   Ea = 58.3 kcal/mol, reaction energy -17.4 kcal/mol
  CC[C@@H](F)[C@H](O)CCl   Ea = 84.4 kcal/mol, reaction energy -30.8 kcal/mol